Easiest reactions found, calculated (electronic energies, gas phase; products apart; closed-shell steps only; machine-learned potential)

CC(=C=O)S(C)=O
* C=C=C=O.CSO, barrier 43.6 ± 0.5 kcal/mol   energy change 36.7 ± 0.5 kcal/mol
* [CH2-][S+](O)C(C)=C=O, barrier 51.0 ± 0.5 kcal/mol   energy change 30.5 ± 0.5 kcal/mol  ([1,3] hydrogen shift)
* C[S+](O)C1=C([O-])C1, barrier 60.4 ± 0.5 kcal/mol   energy change 46.8 ± 0.5 kcal/mol
* [CH2-][S+]1OC(=O)C1C, barrier 60.6 ± 0.5 kcal/mol   energy change -0.4 ± 0.5 kcal/mol
* CO[S+](C)C#C[O-], barrier 79.1 ± 0.5 kcal/mol   energy change 30.1 ± 0.5 kcal/mol  ([1,3] shift of a group)

O=C=C(CC1CCC1)C(F)(F)F
* O=CC1(C(F)(F)F)CC12CCC2, barrier 59.3 ± 0.8 kcal/mol   energy change 2.2 ± 0.8 kcal/mol
* O=C1[C@H](C(F)(F)F)C[C@H]2CC[C@@H]12, barrier 67.2 ± 0.8 kcal/mol   energy change -22.6 ± 0.8 kcal/mol
* C=C.C=CCC(=C=O)C(F)(F)F, barrier 69.0 ± 2.2 kcal/mol   energy change 24.1 ± 0.8 kcal/mol  (retro-[2+2] cycloaddition)
* C=C1CCC1.OC#CC(F)(F)F, barrier 77.5 ± 0.8 kcal/mol   energy change 61.1 ± 0.8 kcal/mol
* C=CCCCC(=C=O)C(F)(F)F, barrier 78.1 ± 2.2 kcal/mol   energy change -2.7 ± 0.8 kcal/mol

C[Si](C)(C)CC=C=O
* C=C[Si](C)(C)C.[C-]#[O+], barrier 55.6 ± 0.6 kcal/mol   energy change 1.5 ± 0.6 kcal/mol  (loss of carbon monoxide)
* C=CC(=O)[Si](C)(C)C, barrier 66.1 ± 0.6 kcal/mol   energy change 2.9 ± 0.6 kcal/mol  ([1,3] shift of a group)
* C[Si]1(C)CCC(=O)C1, barrier 67.2 ± 0.6 kcal/mol   energy change -19.2 ± 0.6 kcal/mol
* C[Si]1(C)CC=C(O)C1, barrier 69.7 ± 0.6 kcal/mol   energy change -10.7 ± 0.6 kcal/mol
* C[Si](C)(C)/C=C/C=O, barrier 72.8 ± 0.6 kcal/mol   energy change -2.2 ± 0.6 kcal/mol  ([1,3] hydrogen shift)
* C[Si](C)(C)CC#CO, barrier 86.9 ± 0.6 kcal/mol   energy change 27.4 ± 0.6 kcal/mol

O=C=CCF
* C=CC(=O)F, barrier 45.0 ± 0.3 kcal/mol   energy change -19.0 ± 0.3 kcal/mol  ([1,3] shift of a group)
* O=C/C=C/F, barrier 65.1 ± 0.3 kcal/mol   energy change -1.0 ± 0.3 kcal/mol  ([1,3] hydrogen shift)
* C=C=C=O.F, barrier 67.9 ± 0.4 kcal/mol   energy change 28.7 ± 0.3 kcal/mol  (loss of hydrogen fluoride)
* OC#CCF, barrier 93.9 ± 0.4 kcal/mol   energy change 32.6 ± 0.4 kcal/mol
* OC1=CC1F, barrier 98.9 ± 0.5 kcal/mol   energy change 34.8 ± 0.4 kcal/mol

CC(=O)NC(=C=O)Cc1ccc(N)cc1
* C.Nc1ccc(CC(=C=O)N=C=O)cc1, barrier 86.3 ± 1.1 kcal/mol   energy change 18.4 ± 1.1 kcal/mol  (loss of methane)

CC(=O)OCC(F)=C=O
* C=C(F)C(=O)OC(C)=O, barrier 20.2 ± 0.6 kcal/mol   energy change -22.4 ± 0.6 kcal/mol  ([3,3] sigmatropic shift)
* C[C@@]12OC[C@@](F)(O1)C2=O, barrier 49.9 ± 0.8 kcal/mol   energy change 14.2 ± 0.7 kcal/mol
* C=C1OCC(F)C(=O)O1, barrier 63.3 ± 0.8 kcal/mol   energy change -6.3 ± 0.6 kcal/mol
* O=CC1(F)COC(=O)C1, barrier 64.0 ± 0.6 kcal/mol   energy change -27.1 ± 0.6 kcal/mol
* C=C(O)OCC(F)=C=O, barrier 75.3 ± 0.6 kcal/mol   energy change 27.6 ± 0.6 kcal/mol  ([1,3] hydrogen shift)